Loss of isocyanic acid: 6 computed examples (gas phase, no zero-point energy; products apart; closed-shell steps only; from a machine-learned potential, ±0.6 kcal/mol)

reaction energy in kcal/mol
- CN(S)OC#N → C=NS.N=C=O: -46.5
- CCC(N)(OC#N)C(=O)F → CCC(=N)C(=O)F.N=C=O: -9.9
- N#CCC(N)=O → C=C=N.N=C=O: +41.2
- C=C(C(N)=O)C1CO1 → C=CC1CO1.N=C=O: +17.8
- CC1(C(=N)O)CCCC1 → CC1CCCC1.N=C=O: +6.1
- NC(=O)C1CNC=CN1 → C1=CNCCN1.N=C=O: +19.7